Computed reactions and barriers (gas phase, electronic energies; relative to the pair in contact; products in contact; closed-shell steps only; machine-learned potential, ±0.6 kcal/mol)

reactant: C=[N+](C)[CH3:3].[C-:1]#[O+:2]
product: C=[N+](C)[CH2:3][C:1][OH:2]
bonds: broken C3–H4; formed C1–C3, O2–H4
reaction energy: 54.7 kcal/mol
barrier: 114.2 kcal/mol

---

reactant: CC=[C:1]=O.[O-][N+]([O-])=[CH2:2]
product: C/C=[C:1](/[O-])[CH2:2][N+](=O)[O-]
bonds: formed C1–C2
reaction energy: -19.6 kcal/mol
barrier: 1.6 kcal/mol

reactant: C[CH:1]=C=O.[O-][N+]([O-])=[CH2:2]
product: C[C:1]#C[O-].O=[N+]([O-])[CH3:2]
bonds: broken C1–H3; formed H3–C2
reaction energy: 0.8 kcal/mol
barrier: 10.4 kcal/mol

reactant: O=C=[CH:1][CH3:2].[O-][N+]([O-])=[CH2:3]
product: O=[N+]([O-])[CH2:3][CH3:2].[O-]C#[CH:1]
bonds: broken C1–C2; formed C2–C3
reaction energy: -4.2 kcal/mol
barrier: 41.1 kcal/mol

---

reactant: N#C/C=[C-:1]\[Br:2].[NH3:3]
product: N#C/C=[CH:1]\[NH2:3].[Br-:2]
bonds: broken C1–Br2, N3–H4; formed C1–N3, C1–H4
reaction energy: -65.0 kcal/mol
barrier: 29.8 kcal/mol